Easiest reactions found, calculated (electronic energies, gas phase; from a machine-learned potential, ±0.5 kcal/mol)

reaction, reaction energy, barrier (kcal/mol)
C/C=C(/C=C=O)CC -> CCC1=CC(=O)C1C | -1 | 28
C/C=C(/C=C=O)CC -> C/C=C1\CCC(=O)C1 | -18 | 62
C/C=C(/C=C=O)CC -> CC[C@]12C(=O)[C@H]1[C@H]2C | 21 | 68